Loss of methane, calculated reaction energy and barrier (gas phase, no zero-point energy; products apart, ions in contact; closed-shell steps only)

(reaction energy, barrier; kcal/mol)
C/C(=N/[OH2+])C(C)C | C.C/C=C(/C)N=[OH+] | 34.5 ± 0.5 | 36.9 ± 0.5
CC(C)=N[OH2+] | C.CC#[N+]O | 21.3 ± 0.4 | 51.6 ± 0.4
C/C(=N\[OH2+])Oc1ccccc1 | C.ON=C=[O+]c1ccccc1 | 32.8 ± 0.8 | 56.1 ± 0.8
C=C/C(=C/C(C)C)NO | C.C=CC(/C=C\C)=N\O | 5.7 ± 0.6 | 67.3 ± 0.6
C/C=N\C(C)(C)C(=O)CC | C.C=C/N=C(/C)C(=O)CC | 18.9 ± 0.7 | 78.8 ± 0.7
CCOC(C)(S)O/C(C)=C/F | C.CCOC(=S)O/C(C)=C/F | -2.2 ± 0.8 | 79.1 ± 0.8
CCCCC(C)(O)F | C.CCCCC(=O)F | 3.3 ± 0.6 | 86.6 ± 0.6
C[C@H](N)C1=COCC[C@@]1(C)O | C.CC(N)C1=COCCC1=O | 7.1 ± 0.8 | 90.5 ± 0.8
C[C@H](O)[C@@](C)(O)PS | C.CC(O)(C=O)PS | 11.7 ± 0.6 | 92.5 ± 0.6
C[C@]1(O)C[C@@H]1[SiH2]N | C.N[SiH2]C1CC1=O | 21.2 ± 0.5 | 96.2 ± 0.5
COCNC(C)C(C)C | C.CC(C)C(C)NC=O | -19.3 ± 0.6 | 99.5 ± 0.7
C=C(C)C(C)OC(C)C | C.C#CC(C)OC(C)C | 36.7 ± 0.4 | 118.7 ± 0.4